[1,2] hydrogen shift: 10 computed examples (gas phase, electronic energies; closed-shell steps only; ±0.6 kcal/mol)

(barrier; kcal/mol)
CCSC#CO | CC[S+]=C=C[O-] | 55.6
C/C(=N\O)[C@H](C)C[C@H](C)S | C/C(=[NH+]\[O-])[C@H](C)C[C@H](C)S | 56.2
CCB1NN1 | CC[BH-]1N=[NH+]1 | 56.9
CN1C=CN/C1=C\P | C[N+]1=CC[N-]/C1=C\P | 64.3
N=c1[nH]ccn1SC=O | N=C1[N-]CC=[N+]1SC=O | 65.3
C[C@H]1/C(=C\S)OC[C@H]1F | C[C@@H]1[C@H](F)CO[C@H]1[C]S | 65.6
NC#CCCBr | N[C]/C=C\CBr | 69.2
CCC1(C)COC=N1 | CCC1(C)CO[C]N1 | 72.2
OC#CCC/C=N\O | OC#CCC[C]NO | 76.9
S=C1CCCC=N1 | S=C1CCC[C]N1 | 81.7